Calculated barriers (gas phase, no zero-point energy; from a machine-learned potential)

{
  "reactant": "CS(=O)COC=C1C=CC(=[NH2+])C=C1",
  "reactions_kcal_mol": [
    {
      "product": "C[S+]1COC(c2ccc(N)cc2)O1",
      "barrier": 6.5,
      "error": 0.9,
      "type": "ring closure (ring of 5)"
    },
    {
      "product": "C=S(C)(=O)OC=C1C=CC(=[NH2+])C=C1",
      "barrier": 45.2,
      "error": 0.9,
      "type": "[1,2] shift of a group"
    },
    {
      "product": "CC(OC[S+]=O)c1ccc(N)cc1",
      "barrier": 66.8,
      "error": 2.2,
      "type": "[1,4] shift of a group"
    },
    {
      "product": "C[S+]1COC(C2C=CC(=N)C=C2)O1",
      "barrier": 113.1,
      "error": 0.9
    }
  ]
}